Computed reactant, transition state and product (gas phase, no zero-point energy; ±3 kJ/mol)

CC(N)(N=N)N1CC(O)=N1 → C=C(O)/N=N/C(C)(N)N=N (ring opening)

19
reactant, positions in Å
C -0.072 -1.224 -0.959
C -0.021 -0.639 0.443
N -1.268 -0.832 1.118
N 1.194 -1.252 1.077
N 0.904 -2.108 1.923
N 0.252 0.795 0.538
C -0.727 1.681 -0.164
C 0.480 2.062 -0.940
O 0.689 3.013 -1.848
N 1.311 1.247 -0.396
H -0.296 -2.289 -0.895
H -0.850 -0.745 -1.549
H 0.888 -1.097 -1.450
H -1.172 -0.530 2.080
H -1.489 -1.819 1.149
H 1.795 -2.474 2.281
H -1.156 2.441 0.483
H -1.507 1.155 -0.707
H 1.631 3.019 -2.056

19
transition state, 144 kJ/mol above the reactant
C -0.081 -1.397 -0.995
C 0.024 -0.812 0.399
N -1.172 -1.039 1.146
N 1.306 -1.365 0.977
N 1.103 -2.099 1.953
N 0.247 0.648 0.463
C -0.999 2.104 -0.374
C 0.340 2.207 -0.841
O 0.839 3.288 -1.462
N 1.002 1.109 -0.568
H -0.309 -2.459 -0.928
H -0.884 -0.902 -1.536
H 0.855 -1.263 -1.530
H -1.101 -0.565 2.038
H -1.270 -2.026 1.346
H 2.024 -2.434 2.259
H -1.562 2.967 -0.037
H -1.573 1.248 -0.693
H 1.797 3.200 -1.488

19
product, -6 kJ/mol relative to the reactant
C 0.121 -1.644 -1.098
C -0.046 -1.047 0.283
N -1.146 -1.635 0.972
N 1.313 -1.146 0.938
N 1.317 -1.933 1.894
N -0.317 0.407 0.305
C -1.029 3.048 -0.091
C 0.013 2.424 -0.637
O 0.960 3.059 -1.368
N 0.249 1.019 -0.611
H 0.237 -2.724 -1.003
H -0.770 -1.434 -1.685
H 0.994 -1.232 -1.592
H -1.287 -1.164 1.856
H -0.952 -2.607 1.174
H 2.280 -1.951 2.252
H -1.158 4.108 -0.225
H -1.741 2.476 0.480
H 1.548 2.382 -1.716

Bond lengths, start to saddle to product (Å; atoms in order): N6-C7 1.50, 2.09, 2.76